Calculated barriers (gas phase, electronic energies; relative to separate molecules; closed-shell steps only; from a machine-learned potential)

CCONC(C)(CS[CH:2]=[O:3])[OH:1] → CCON[C@]1(C)CS[C@@H:2]([OH:3])[O:1]1 (rearrangement): broken O1-H4; formed O1-C2, O3-H4; Ea = 206 ± 3 kJ/mol

CCO[NH:1][C:2](C)(CSC=O)[OH:3] → CCO/[N:1]=[C:2](\C)CSC=O.[OH2:3] (loss of water): broken N1-H4, C2-O3; formed O3-H4; Ea = 238 ± 3 kJ/mol

CC(O)(CSC=O)N[O:3][CH2:2][CH3:1] → CC(O)(CSC=O)N[OH:3].[CH2:1]=[CH2:2] (loss of ethylene): broken C1-H4, C2-O3; formed O3-H4; Ea = 285 ± 3 kJ/mol

CCO[NH:1][C:2](C)(O)[CH2:3]SC=O → C/[C:2](O)=[CH:3]\SC=O.CCO[NH2:1] (fragmentation): broken N1-C2, C3-H4; formed N1-H4; Ea = 285 ± 3 kJ/mol

CC(C=[CH2:4])=[CH2:3].OCC[CH:1]=[O:2] → CC1=C[CH2:4][CH:1](CCO)[O:2][CH2:3]1 ([4+2] cycloaddition): formed C1-C4, O2-C3; Ea = 127 ± 2 kJ/mol

C=[CH:4]C(C)=[CH2:3].OCC[CH:1]=[O:2] → C=[C:4]=C(C)[CH2:3][CH:1](CCO)[OH:2] (addition): broken C4-H5; formed C1-C3, O2-H5; Ea = 187 ± 2 kJ/mol

C=C[C:4](C)=[CH2:3].OC[CH2:2]C=[O:1] → C=C[CH:4](C)[CH2:3][O:1]/C=[CH:2]\CO (addition): broken C2-H5; formed O1-C3, H5-C4; Ea = 204 ± 2 kJ/mol

C=C(C)[CH:2]=[CH2:3].O=C[CH2:1]CO → C=C(C)[CH2:2][CH2:3][CH:1](C=O)CO (addition): broken C1-H4; formed C1-C3, H4-C2; Ea = 323 ± 2 kJ/mol

C=C(C)[CH:2]=[CH2:3].O=CC[CH2:1]O → C=C(C)[C@H:2]([C@H:1](O)CC=O)[CH3:3] (addition): broken C1-H4; formed C1-C2, H4-C3; Ea = 375 ± 2 kJ/mol

O=[C:2]([O:1]CC1CO1)[OH:3] → C1OC1C[OH:1].O=[C:2]=[O:3] (loss of carbon dioxide): broken O1-C2, O3-H4; formed O1-H4; Ea = 188 ± 1 kJ/mol

O=C(OC[CH:2]1C[O:3]1)[OH:1] → O=C1OC[CH:2](C[OH:3])[O:1]1 (rearrangement): broken O1-H4, C2-O3; formed O1-C2, O3-H4; Ea = 229 ± 1 kJ/mol

O=C(O)OC[CH:1]1[CH2:2][O:3]1 → O=C(O)OC[C:1]([CH3:2])=[O:3] (rearrangement): broken C1-H4, C2-O3; formed C2-H4; Ea = 255 ± 9 kJ/mol

O=C(O)OC[CH:1]1[CH2:2][O:3]1 → O=C(O)OC[CH2:1][CH:2]=[O:3] (rearrangement): broken C1-O3, C2-H4; formed C1-H4; Ea = 258 ± 8 kJ/mol

O=C(O)O[CH2:1][CH:2]1C[O:3]1 → O=C(O)O/[CH:1]=[CH:2]/C[OH:3] (rearrangement): broken C1-H4, C2-O3; formed O3-H4; Ea = 274 ± 1 kJ/mol

O=C(O)O[CH2:1][CH:2]1C[O:3]1 → O=C(O)O/[CH:1]=[CH:2]\C[OH:3] (rearrangement): broken C1-H4, C2-O3; formed O3-H4; Ea = 283 ± 1 kJ/mol